Calculated reaction path (electronic energies, gas phase; ±2 kJ/mol)

CC1=C(C(F)=S)C(C)C=C1 → CC1=CCC(C)=C1C(F)=S ([1,5] hydrogen shift)

19
reactant, positions in Å
C 0.538 2.494 0.223
C 0.093 1.132 -0.203
C -0.265 0.053 0.562
C -0.337 -0.005 1.991
F 0.202 1.083 2.582
S -0.972 -1.172 2.916
C -0.634 -1.107 -0.327
C 0.265 -2.333 -0.143
C -0.475 -0.518 -1.693
C -0.045 0.755 -1.604
H -0.141 2.923 0.957
H 1.522 2.450 0.687
H 0.593 3.158 -0.637
H -1.674 -1.398 -0.145
H 1.306 -2.063 -0.313
H 0.163 -2.728 0.866
H -0.011 -3.113 -0.852
H -0.651 -1.075 -2.602
H 0.172 1.421 -2.426

19
transition state, 117 kJ/mol above the reactant
C -0.568 -2.546 -0.520
C -0.480 -1.055 -0.463
C 0.321 -0.260 0.409
C 1.178 -0.735 1.455
F 1.052 -2.069 1.627
S 2.210 0.064 2.414
C 0.142 1.115 0.066
C 0.554 2.357 0.794
C -0.794 1.119 -1.057
C -1.141 -0.215 -1.348
H -1.221 -2.845 -1.338
H 0.411 -2.998 -0.675
H -0.964 -2.953 0.408
H 0.509 1.218 -1.184
H 0.107 2.356 1.787
H 1.629 2.418 0.927
H 0.200 3.234 0.255
H -1.204 2.026 -1.474
H -1.770 -0.533 -2.163

19
product, +6 kJ/mol relative to the reactant
C -0.582 -2.556 -0.478
C -0.439 -1.070 -0.509
C 0.294 -0.224 0.472
C 0.976 -0.705 1.656
F 0.769 -2.023 1.845
S 1.901 0.089 2.718
C 0.208 1.086 0.093
C 0.754 2.312 0.735
C -0.596 1.160 -1.168
C -0.949 -0.259 -1.453
H -1.146 -2.885 -1.349
H 0.388 -3.050 -0.486
H -1.102 -2.890 0.419
H -0.008 1.623 -1.968
H 0.451 2.378 1.780
H 1.844 2.298 0.740
H 0.411 3.197 0.202
H -1.472 1.800 -1.022
H -1.529 -0.582 -2.303

Changing bonds at start, saddle and product (Å; atoms numbered as listed): C7-H14 1.09, 1.31, 2.14; C9-H14 2.15, 1.31, 1.09


C[C@H]1CC[C@H](C)C1C=O → C=CCCC(C)/C=C/O

23
reactant, positions in Å
C -0.459 -0.258 2.441
C 0.166 -0.121 1.066
C 0.911 -1.360 0.577
C 1.107 -1.112 -0.922
C -0.048 -0.177 -1.364
C 0.489 1.083 -2.038
C -0.852 0.089 -0.063
C -1.512 1.432 -0.002
O -2.709 1.609 -0.009
H -1.179 -1.078 2.447
H -0.987 0.650 2.736
H 0.299 -0.465 3.197
H 0.863 0.727 1.063
H 1.847 -1.528 1.107
H 0.277 -2.235 0.743
H 1.126 -2.037 -1.496
H 2.062 -0.610 -1.093
H -0.701 -0.684 -2.075
H 1.127 1.653 -1.361
H 1.091 0.810 -2.904
H -0.312 1.738 -2.382
H -1.639 -0.663 0.035
H -0.828 2.297 0.072

23
transition state, 242 kJ/mol above the reactant
C -0.470 -0.109 2.405
C 0.315 -0.166 1.246
C 0.770 -1.429 0.565
C 1.003 -1.205 -0.935
C 0.002 -0.154 -1.499
C 0.717 1.115 -1.944
C -1.012 0.084 -0.421
C -1.483 1.278 0.066
O -2.217 1.273 1.137
H -0.885 -1.038 2.780
H -1.578 0.601 1.881
H -0.207 0.626 3.156
H 0.956 0.689 1.054
H 1.695 -1.763 1.042
H 0.029 -2.211 0.739
H 0.917 -2.152 -1.468
H 2.022 -0.848 -1.101
H -0.503 -0.584 -2.367
H 1.241 1.583 -1.109
H 1.459 0.879 -2.708
H 0.024 1.844 -2.360
H -1.579 -0.785 -0.108
H -1.079 2.232 -0.272

23
product, +114 kJ/mol relative to the reactant
C 0.059 -1.327 2.776
C 0.933 -0.909 1.863
C 1.130 -1.522 0.509
C 1.187 -0.523 -0.652
C -0.164 -0.067 -1.220
C 0.074 0.804 -2.447
C -1.026 0.596 -0.184
C -1.476 1.849 -0.243
O -2.256 2.454 0.700
H -0.613 -2.152 2.575
H -2.410 1.830 1.413
H -0.008 -0.859 3.748
H 1.587 -0.076 2.105
H 2.081 -2.060 0.530
H 0.356 -2.272 0.326
H 1.745 -0.981 -1.472
H 1.756 0.360 -0.343
H -0.687 -0.974 -1.547
H 0.627 1.705 -2.181
H 0.662 0.260 -3.185
H -0.863 1.104 -2.914
H -1.291 0.001 0.683
H -1.270 2.522 -1.061

Bond lengths, start to saddle to product (Å; atoms in order): C1-H11 1.09, 1.42, 4.23; C2-C7 1.53, 2.14, 3.21; O9-H11 3.38, 1.19, 0.96